Computed activation energies (gas phase, electronic energies; relative to the pair in contact; machine-learned potential, ±0.6 kcal/mol)

reaction, barrier (kcal/mol)
CCC#N.O=P([O-])(O)O >> CCC(=N)OP(=O)([O-])O  25.1
CCC#N.O=P([O-])(O)O >> CC=C=N.O=P([O-])(O)O  49.3
CCC#N.O=P([O-])(O)O >> C#N.CCOP(=O)([O-])O  58.7
CCC#N.O=P([O-])(O)O >> N#CCCP([O-])(O)(O)O  65.3
CCC#N.O=P([O-])(O)O >> CC#N.COP(=O)([O-])O  98.3
CSC#N.O=P([O-])(O)O >> CSC(=N)OP(=O)([O-])O  19.5
CSC#N.O=P([O-])(O)O >> COP(=O)(O)O.N#C[S-]  25.9
CSC#N.O=P([O-])(O)O >> CC(=N)SOP(=O)([O-])O  60.7